Calculated reaction energies (gas phase, electronic energies; products apart; closed-shell steps only; from a machine-learned potential, ±0.6 kcal/mol)

# O=C[C@]12C(=O)CN1[C@@H]2F

| product | reaction energy (kcal/mol) | kind |
|---|---|---|
| C=NC(F)C(=C=O)C=O | -24.4 |  |
| O=C1C=NC(F)/C1=C/O | -43.0 |  |
| O=C=C1C(F)N1CC=O | 17.7 |  |

# CCC(C)([SiH3])/C(CO)=C(\C)O

| product | reaction energy (kcal/mol) | kind |
|---|---|---|
| C=C(C(C)=O)C(C)([SiH3])CC.O | -6.3 | loss of water |
| CC[C@](C)([SiH3])[C@H](CO)C(C)=O | -12.4 | [1,3] hydrogen shift |
| C=C(O)/C(CO)=C(/C)CC.[SiH4] | 23.2 |  |
| C.C=C(O)/C(CO)=C(\[SiH3])CC | 13.4 | loss of methane |
| C=O.CCC(C)([SiH3])/C=C(\C)O | 17.4 | loss of formaldehyde |
| C.CCC(C)([SiH3])C(=C=O)CO | 11.6 | loss of methane |

# C=C1[C@H](O)[C@@]1(C)CCl

| product | reaction energy (kcal/mol) | kind |
|---|---|---|
| C/C(C=O)=C(\C)CCl | -31.3 |  |
| C=C(CCl)/C(C)=C/O | -23.7 |  |
| C=C/C(O)=C(/C)CCl | -24.5 |  |
| CC1(CCl)C=C1CO | 12.0 | [1,3] shift of a group |

# CC(C)(F)CF

| product | reaction energy (kcal/mol) | kind |
|---|---|---|
| C=C(C)CF.F | 17.9 | loss of hydrogen fluoride |
| CC(C)=CF.F | 15.5 | loss of hydrogen fluoride |
| CC1(F)CC1.F | 23.3 | loss of hydrogen fluoride |
| CCC(C)(F)F | -9.6 |  |
| C=C(C)F.CF | 28.1 | loss of fluoromethane |